Calculated barriers (electronic energies, gas phase; from a machine-learned potential, ±0.8 kcal/mol)

reactant: N#CC1(C=O)CPCCN1O
product: N=C=C(C=O)CPCCN=O
barrier: 53.1 kcal/mol

reactant: N#CC1(C=O)CPCCN1O
product: N#C[C@]12CPCCN1O[C@@H]2O
barrier: 54.5 kcal/mol

reactant: N#CC1(C=O)CPCCN1O
product: C=PCCN(O)C(=C=N)C=O
barrier: 60.5 kcal/mol

reactant: N#CC1(C=O)CPCCN1O
product: N=C1P2CCN(O)C1(C=O)C2
barrier: 83.7 kcal/mol

* * *

reactant: CS[C@](N)(S)CO[C@H](C)N
product: CS[C@]([NH3+])([S-])CO[C@H](C)N
barrier: 29.2 kcal/mol

reactant: CS[C@](N)(S)CO[C@H](C)N
product: CC=N.CSC(N)(S)CO
barrier: 48.3 kcal/mol